Computed reactions and their energies (gas phase, no zero-point energy; reactants and products apart; closed-shell steps only; from a machine-learned potential, ±0.03 eV)

Reactions of CC[C@]1(O)O[C@@H](C)[Si@H](Cl)O1
1. CCC(=O)O[C@@H](C)[Si@@H](O)Cl; ΔE -0.63 eV
2. CCC(=O)O[Si@@H](Cl)[C@H](C)O; ΔE -0.32 eV

Reactions of C/C=C(/CCF)SC
1. C=C/C(=C/C)SC.F; ΔE 0.42 eV  (loss of hydrogen fluoride)
2. C.C=CC(=S)CCF; ΔE 0.68 eV  (loss of methane)
3. C/C=C(/[CH-]CF)[SH+]C; ΔE 3.18 eV  ([1,3] hydrogen shift)
4. CC(C)C(=S)CCF; ΔE -0.20 eV  ([1,3] shift of a group)
5. CC=C=CCF.CS; ΔE 1.58 eV  (loss of methanethiol)

Reactions of C/C=C(/Br)NC.CC1=NNC1N
1. CC[C@](Br)(NC)[C@@]1(C)N=N[C@@H]1N; ΔE -1.07 eV  (addition)

Reactions of C=C(CCO)N(C)C
1. C=C(C)N(C)C.C=O; ΔE 0.83 eV  (loss of formaldehyde)
2. C=CC(=C)N(C)C.O; ΔE 0.51 eV  (loss of water)
3. CN(C)C1CCOC1; ΔE -0.08 eV

Reactions of CCC1C=C2SP2O1
1. CC/C=C\C1=[P+]([O-])S1; ΔE -0.65 eV  (ring opening)
2. CCC(=O)CC1=PS1; ΔE -0.10 eV
3. CCc1cc(=S)[pH]o1; ΔE -1.08 eV
4. CCc1cc(S)po1; ΔE -1.51 eV

Reactions of FC1=NSCO1.O=NO
1. O=NOC1(F)NSCO1; ΔE -0.52 eV  (addition)
2. O=NN1SCOC1(O)F; ΔE -0.97 eV
3. O=NO/C(F)=N\SCO; ΔE -0.16 eV

Reactions of FC1=CN=[PH]=C1F
1. FC1=CN=PC1F; ΔE 0.34 eV  ([1,2] hydrogen shift)
2. Fc1c[nH]pc1F; ΔE -0.80 eV  ([1,2] hydrogen shift)

Reactions of CC(F)C=C=N.CC1CC=NP1
1. C[C@H]1C[C@@H]([C@@H](C#N)[C@H](C)F)NP1; ΔE -2.01 eV  (addition)
2. C[C@H]1CC=[N+](/C([NH-])=C\[C@H](C)F)P1; ΔE 0.15 eV  (addition)
3. CC(F)C=C=N.[C-]#[N+]PC(C)C; ΔE 0.55 eV

Reactions of CO/C(=N/C=O)N1NO1
1. COC(/N=[NH+]/[O-])=N/C=O; ΔE -2.11 eV  (ring opening)

Reactions of CN=C=C(CO)COC=O
1. C=C(CO)/C(=N/C)OC=O; ΔE -0.55 eV  ([3,3] sigmatropic shift)
2. C=O.CNC#CCOC=O; ΔE 1.59 eV  (loss of formaldehyde)
3. C=O.CN=C=CCOC=O; ΔE 0.90 eV  (loss of formaldehyde)
4. C/N=C1\C(=C\O)COC1O; ΔE -0.12 eV

Reactions of COC1([O-])C=CC(=O)C=C1C(F)F
1. COC1C=C([O-])C=C(C(F)F)C1=O; ΔE 0.11 eV  ([1,2] shift of a group)

Reactions of O=CCC1C=C1.SN1C=NCO1
1. O=CC[C@H]1C[C@@H]1[C@H]1N=CON1S; ΔE -2.55 eV  (addition)
2. O=CC[C@H]1C[C@H]1[C@H]1N=CON1S; ΔE -2.48 eV  (addition)
3. SN1OCNC1O/C=C/C1C=C1; ΔE -0.05 eV  (addition)
4. O[C@H](CC1C=C1)[C@H]1N=CON1S; ΔE -1.02 eV  (addition)
5. O[C@H](CC1C=C1)[C@@H]1N=CON1S; ΔE -1.01 eV  (addition)